Computed reactions and their energies (electronic energies, gas phase; reactants and products apart; closed-shell steps only; from a machine-learned potential, ±3 kJ/mol)

Reactions of C=C(N)OCS.FC#CN1N=CS1

| product | reaction energy (kJ/mol) |
|---|---|
| N=C(CC(F)=C=NNC=S)OCS | -320 |

Reactions of C=C(C)N(Cl)C(=O)O

| product | reaction energy (kJ/mol) |
|---|---|
| CC(C)=NCl.O=C=O | -86 |
| C=C(C)NCl.O=C=O | -32 |
| C#CC.OC(O)=NCl | 164 |
| C=C=C.OC(O)=NCl | 170 |
| CC1COC(=O)N1Cl | -41 |

Reactions of C=C(O)[C@@H](C)[C@H](F)CC

| product | reaction energy (kJ/mol) |
|---|---|
| CC[C@@H](F)[C@H](C)C(C)=O | -46 |
| C=C(O)/C(C)=C\CC.F | 61 |
| C=C=C(C)C(F)CC.O | 120 |
| C=C=O.CCC(F)CC | 70 |